Calculated reactions (gas phase, no zero-point energy; relative to separate molecules; closed-shell steps only)

{
 "reactant": "C#CCCP.OCC1(O)C=C1",
 "reactions_kcal_mol": [
  {
   "product": "OC[C@]1(O)C[C@H]1C=C=CCP",
   "barrier": 25.3,
   "error": 0.8,
   "type": "addition"
  },
  {
   "product": "C#CCCP[C@H]1C[C@]1(O)CO",
   "barrier": 42.6,
   "error": 0.8,
   "type": "addition"
  },
  {
   "product": "OCC1(O/C=C/CCP)C=C1",
   "barrier": 51.8,
   "error": 0.8,
   "type": "addition"
  }
 ]
}

{
 "reactant": "CC(=O)/[NH+]=C\\CCN",
 "reactions_kcal_mol": [
  {
   "product": "CC(=O)NCCC=[NH2+]",
   "barrier": 26.9,
   "error": 0.6,
   "type": "[1,3] hydrogen shift"
  },
  {
   "product": "C/C(O)=[NH+]/C=C/CN",
   "barrier": 28.0,
   "error": 0.6,
   "type": "[1,5] hydrogen shift"
  },
  {
   "product": "C=C(O)/[NH+]=C\\CCN",
   "barrier": 76.7,
   "error": 0.6,
   "type": "[1,3] hydrogen shift"
  }
 ]
}

{
 "reactant": "C[C@]1(CS)OC[C@H](O)O1",
 "reactions_kcal_mol": [
  {
   "product": "CC(O)(CS)OCC=O",
   "barrier": 47.9,
   "error": 0.6
  },
  {
   "product": "C[C@]1(O)CS[C@@H](O)CO1",
   "barrier": 62.8,
   "error": 0.7
  },
  {
   "product": "C/C(=C\\S)OCC(O)O",
   "barrier": 65.2,
   "error": 0.7
  },
  {
   "product": "C/C(=C\\S)OC(O)CO",
   "barrier": 68.2,
   "error": 0.6
  },
  {
   "product": "CC1(CS)OC=CO1.O",
   "barrier": 71.1,
   "error": 0.6,
   "type": "loss of water"
  },
  {
   "product": "CC(O)(CS)O/C=C/O",
   "barrier": 75.4,
   "error": 0.6
  },
  {
   "product": "CC[C@]1(S)OC[C@H](O)O1",
   "barrier": 84.3,
   "error": 0.6
  }
 ]
}

{
 "reactant": "FC#CC1(Cl)OCO1",
 "reactions_kcal_mol": [
  {
   "product": "FC(Cl)=C=C1OCO1",
   "barrier": 32.0,
   "error": 0.6,
   "type": "[1,3] shift of a group"
  },
  {
   "product": "FC1=C(Cl)C12OCO2",
   "barrier": 35.8,
   "error": 0.6
  },
  {
   "product": "C=O.O=C(Cl)C#CF",
   "barrier": 40.3,
   "error": 0.6,
   "type": "retro-[2+2] cycloaddition"
  },
  {
   "product": "FC1=C=C(Cl)OCO1",
   "barrier": 52.3,
   "error": 0.6,
   "type": "[1,3] shift of a group"
  },
  {
   "product": "O=COC(Cl)=C=CF",
   "barrier": 53.0,
   "error": 0.7
  }
 ]
}

{
 "reactant": "O=CC1(CO)CC1=O",
 "reactions_kcal_mol": [
  {
   "product": "O=C=C/C(=C\\O)CO",
   "barrier": 23.3,
   "error": 0.3
  },
  {
   "product": "O=C=C(CO)CC=O",
   "barrier": 30.3,
   "error": 0.3
  },
  {
   "product": "O=C[C@]12CO[C@@]1(O)C2",
   "barrier": 54.8,
   "error": 0.4
  }
 ]
}

{
 "reactant": "OC/N=N/C=S.[SiH3]C1(Cl)CO1",
 "reactions_kcal_mol": [
  {
   "product": "OCN(/N=C\\S)[SiH2]C1(Cl)CO1",
   "barrier": 16.6,
   "error": 0.8,
   "type": "addition"
  }
 ]
}

{
 "reactant": "C=C(F)C(=C)Br.CN/C=C/CF",
 "reactions_kcal_mol": [
  {
   "product": "CN/C=C(/CF)C/C(Br)=C(\\C)F",
   "barrier": 32.5,
   "error": 0.9,
   "type": "addition"
  },
  {
   "product": "C=C(Br)[C@](C)(F)[C@H](/C=C\\F)NC",
   "barrier": 40.8,
   "error": 0.8,
   "type": "addition"
  },
  {
   "product": "C=C(Br)[C@](C)(F)[C@H](/C=N\\C)CF",
   "barrier": 43.8,
   "error": 0.9,
   "type": "addition"
  }
 ]
}

{
 "reactant": "CO[C@]1(CC=O)OC[C@@H](C)O1",
 "reactions_kcal_mol": [
  {
   "product": "CC1CO/C(=C/C=O)O1.CO",
   "barrier": 57.4,
   "error": 0.5,
   "type": "loss of methanol"
  },
  {
   "product": "CO/C(=C/C=O)OCC(C)O",
   "barrier": 60.2,
   "error": 0.4
  },
  {
   "product": "C=CCOC(O)(CC=O)OC",
   "barrier": 69.3,
   "error": 0.4
  },
  {
   "product": "CCC=O.COC(=O)CC=O",
   "barrier": 74.3,
   "error": 0.5
  },
  {
   "product": "C[C@@H]1CO[C@]2(C[C@@H](O)CO2)O1",
   "barrier": 77.5,
   "error": 0.4
  },
  {
   "product": "CC(C)=O.COC(=O)CC=O",
   "barrier": 86.0,
   "error": 0.5,
   "type": "loss of acetone"
  }
 ]
}

{
 "reactant": "CCC1=CN2C[C@]2(C)[C@H]1C",
 "reactions_kcal_mol": [
  {
   "product": "C=C(C)/N=C\\C(=C\\C)CC",
   "barrier": 45.7,
   "error": 2.1
  },
  {
   "product": "CCC1C=NCC(C)=C1C",
   "barrier": 47.2,
   "error": 0.7
  },
  {
   "product": "CC[C@H]1C=NC=C(C)[C@H]1C",
   "barrier": 53.0,
   "error": 0.7
  },
  {
   "product": "C=C1CNC=C(CC)C1C",
   "barrier": 67.1,
   "error": 0.7
  }
 ]
}

{
 "reactant": "C=C=C=C1N=CC1C",
 "reactions_kcal_mol": [
  {
   "product": "C#N.C=C=C=C=CC",
   "barrier": 46.0,
   "error": 2.1,
   "type": "retro-[2+2] cycloaddition"
  },
  {
   "product": "C=CC#C/N=C\\C=C",
   "barrier": 49.4,
   "error": 0.6
  },
  {
   "product": "C=C=C=C/N=C\\C=C",
   "barrier": 75.5,
   "error": 2.1
  }
 ]
}

{
 "reactant": "C/N=C1\\CC(=O)OC1(F)S",
 "reactions_kcal_mol": [
  {
   "product": "C/N=C1\\CC(=O)OC1=S.F",
   "barrier": 44.2,
   "error": 0.7,
   "type": "loss of hydrogen fluoride"
  },
  {
   "product": "C/N=C(\\CC(=O)S)C(=O)F",
   "barrier": 46.8,
   "error": 0.7
  },
  {
   "product": "C/N=C(\\CC(=O)O)C(F)=S",
   "barrier": 49.5,
   "error": 0.7
  },
  {
   "product": "C=NC1=C(F)OC(=O)C1.S",
   "barrier": 67.5,
   "error": 2.1,
   "type": "loss of hydrogen sulfide"
  }
 ]
}

{
 "reactant": "C/C(C=N)=C(/N)N=N",
 "reactions_kcal_mol": [
  {
   "product": "C/C(=C/N)C(=N)N=N",
   "barrier": 11.1,
   "error": 0.6,
   "type": "[1,5] hydrogen shift"
  },
  {
   "product": "N=CC1CNN=C1N",
   "barrier": 74.4,
   "error": 0.6
  }
 ]
}